Calculated reaction energies (gas phase, no zero-point energy; products apart)

CCCC1=[CH:1][N:2]1[OH:3] → CCCC1=[N:2][CH:1]1[OH:3] ([1,3] shift of a group): broken N2–O3; formed C1–O3; reaction energy -2.45 ± 0.02 eV

CC[CH2:1]C1=C[N:2]1[OH:3] → CC/[CH:1]=C1C=[N:2]/1.[OH2:3] (loss of water): broken C1–H4, N2–O3; formed O3–H4; reaction energy -1.13 ± 0.02 eV

CC[CH2:1]C1=C[N:2]1[OH:3] → CC/[CH:1]=C1C=[N:2]\1.[OH2:3] (loss of water): broken C1–H4, N2–O3; formed O3–H4; reaction energy -1.11 ± 0.02 eV

CCCC1=[CH:1][N:2]1[OH:3] → CCCC(=[CH2:1])[N:2]=[O:3] (rearrangement): broken C1–N2, O3–H4; formed C1–H4; reaction energy -1.52 ± 0.09 eV

CCCC1=[CH:1]N1[OH:2] → CCCC1=[N+]([O-:2])[CH2:1]1 ([1,3] hydrogen shift): broken O2–H3; formed C1–H3; reaction energy -0.22 ± 0.02 eV